Computed reactions and their energies (electronic energies, gas phase; products apart; closed-shell steps only; ±0.7 kcal/mol)

product, reaction energy (kcal/mol)

From N=C(N)C1=NNCC(=O)O1
C=C=O.N=NC(=O)C(=N)N	50.5
N.N#CC1=NNCC(=O)O1	19.9
N=C(N)C(=O)NNC=C=O	20.5
N=C=N.[C-]#[N+]NCC(=O)O	49.3
N=C(N)C1=NN2CC2(O)O1	32.4
N=C(N)C(=O)/N=N\CC=O	36.6
NC1=NC2(O)CNN=C1O2	46.2
From CC#C[C@H]1[C@]2(C)C=C[C@@]1(C)C2
CC#C[C@H]1[C@@H]2C=C(C)C[C@]12C	-17.1
From CO[C@H](SSC)[C@@H](C)O
COC(C(C)O)S(C)=S	17.5
C/C=C(/OC)SSC.O	13.6
C=CC(OC)SSC.O	18.3
C=S.CO[C@H](S)[C@@H](C)O	31.7